Isomers, calculated energies in kcal/mol (electronic energies, gas phase; best shapes found; machine-learned potential, ±0.7 kcal/mol)

C[C@@H]1CCC[C@]1(F)C(=O)F < O[C@@]1(F)C[C@@H]2CCC[C@@]21F < C/C=C/CC/C(F)=C(\O)F
0.0, 14.7, 43.9